Computed barriers and reaction energies (gas phase, electronic energies; reactants and products apart; closed-shell steps only; from a machine-learned potential)

C1CSC[NH:5]O1.O=NSO[C:4]([CH:1]=[NH:2])=[O:3] → O=NSO[C@:4]1([OH:3])[C@@H:1]([N:5]2CSCCO2)[NH:2]1 (two become one): broken N5–H6; formed C1–N5, N2–C4, O3–H6; ΔE 11.0 ± 1.0 kcal/mol, activation energy 49.8 ± 1.0 kcal/mol

C1C[O:4][NH:3]CS1.O=NSOC(=O)[CH:1]=[NH:2] → C(C[OH:4])SC[NH2:3].O=NSOC(=O)[C:1]#[N:2] (exchange): broken C1–H5, N2–H6, N3–O4; formed H5–O4, H6–N3; ΔE -30.1 ± 1.0 kcal/mol, activation energy 73.1 ± 2.2 kcal/mol

Cn1c(=N)n(F)[cH:4][cH:3]1.FC(Cl)C(=[S:1])[SH:2] → CN1C(=N)N(F)[C@H:4]([S:1]C([C@@H](F)Cl)=[S:2])[CH2:3]1 (addition): broken S2–H5; formed S1–C4, H5–C3; ΔE -19.6 ± 1.0 kcal/mol, activation energy 22.9 ± 1.0 kcal/mol

Cn1ccn(F)[c:3]1=[NH:4].FC(Cl)C(=[S:1])[SH:2] → CN1C=CN(F)[C@@H:3]1[NH:4][S:1]C([C@@H](F)Cl)=[S:2] (addition): broken S2–H5; formed S1–N4, H5–C3; ΔE 0.2 ± 1.0 kcal/mol, activation energy 38.5 ± 1.0 kcal/mol